[R]CC(C)OC(=O)CN: calculated barriers against R (electronic energies, gas phase; products apart; closed-shell steps only; lowest routes found; machine-learned potential, ±3 kJ/mol)

R = propargyl: C#CCCC(C)OC(=O)CN → C#CCCC=C.NCC(=O)O

| R | barrier (kJ/mol) | reaction energy (kJ/mol) |
|---|---|---|
| 4-pyridyl | 225 | 82 |
| H | 219 | 80 |
| hydroxy | 232 | 84 |
| propargyl | 217 | 77 |
| mercapto | 221 | 77 |